Computed reactions and their energies (gas phase, electronic energies; products apart; closed-shell steps only; ±0.02 eV)

# CN/C=C/PC(C)=S
* CN/C=C/P=C(\C)S, reaction energy 0.05 eV
* C=C1PCC(NC)S1, reaction energy -0.43 eV
* C=C(S)P/C=C/NC, reaction energy 0.20 eV
* C/N=C/CPC(C)=S, reaction energy 0.00 eV
* C=C1S[PH]1=CCNC, reaction energy 1.65 eV

# CC[C@@](C)(O)[C@@H](C)CO
* CC/C(C)=C(\C)CO.O, reaction energy 0.69 eV
* C=C(C)C(C)(O)CC.O, reaction energy 0.54 eV
* CC.CC(=O)C(C)CO, reaction energy 0.35 eV
* CCC(C)=O.CCCO, reaction energy 0.47 eV

# CCC(C)(C)NC(O)CS
* CCC(C)(C)N.O=CCS, reaction energy 0.61 eV
* CCC(C)(C)/N=C/CS.O, reaction energy 0.49 eV
* CCC(C)(C)N/C=C/S.O, reaction energy 0.61 eV
* C=S.CCC(C)(C)NCO, reaction energy 1.42 eV